Easiest reactions found, calculated (electronic energies, gas phase; products apart; closed-shell steps only)

reaction, reaction energy, barrier (kcal/mol)
CCC(O)(C=N)ON -> CCC(=O)C=N.NO | 12 ± 1 | 52 ± 1
CCC(O)(C=N)ON -> C/C=C(/C=N)ON.O | 20 ± 1 | 67 ± 1
O[C@H]1CS[C@@H](O)C[SiH2]1 -> C=CSCC(O)[SiH2]O | -13 ± 1 | 39 ± 1
O[C@H]1CS[C@@H](O)C[SiH2]1 -> O=CC[SiH2]C(O)CS | 8 ± 1 | 46 ± 1
O[C@H]1CS[C@@H](O)C[SiH2]1 -> O[C@H]1C[Si@@H](O)CCS1 | -45 ± 1 | 59 ± 1
O[C@H]1CS[C@@H](O)C[SiH2]1 -> O/C=C/[SiH2]C(O)CS | 13 ± 1 | 65 ± 1
O[C@H]1CS[C@@H](O)C[SiH2]1 -> C[C@@H]1O[SiH2][C@@H](O)CS1 | -23 ± 1 | 77 ± 1
O[C@H]1CS[C@@H](O)C[SiH2]1 -> C=C(O)[SiH2]CC(O)S | 12 ± 1 | 78 ± 2
O[C@H]1CS[C@@H](O)C[SiH2]1 -> C[SiH2]C(O)CSC=O | 1 ± 1 | 84 ± 1
O[C@H]1CS[C@@H](O)C[SiH2]1 -> CSC(O)C[SiH2]C=O | 13 ± 1 | 94 ± 1
CCC(=C=S)C(N)F -> CCC1=C([S-])[NH2+]C1F | 20 ± 1 | 21 ± 1
CCC(=C=S)C(N)F -> CCC(=C=S)C=N.F | 11 ± 1 | 38 ± 1
CCC(=C=S)C(N)F -> CCC#CS.N=CF | 33 ± 1 | 46 ± 1
CCC(=C=S)C(N)F -> CC[C@]1(F)C(=S)[C@@H]1N | 26 ± 1 | 53 ± 1
CCC(=C=S)C(N)F -> NC(F)C1(C=S)CC1 | 2 ± 1 | 58 ± 2
CCC(=C=S)C(N)F -> C=C.NC(F)C#CS | 45 ± 1 | 63 ± 1